Computed reactions and their energies (gas phase, no zero-point energy; products apart; closed-shell steps only; from a machine-learned potential)

Br/C=C/c1cccs1

| product | reaction energy (kcal/mol) | kind |
|---|---|---|
| Br[C@H]1C=C2SC=C[C@@H]21 | 35.9 ± 0.6 | ring closure (ring of 4) |
| Br.C#Cc1cccs1 | 31.9 ± 0.6 | loss of hydrogen bromide |
| BrC=C=C1CC=CS1 | 34.0 ± 0.6 | [1,3] hydrogen shift |
| S/C=C\C=C=C=CBr | 56.9 ± 0.6 |  |
| BrC1=CC12C=CCS2 | 52.8 ± 0.6 |  |
| BrC/C=C1\C=C=CS1 | 66.5 ± 2.1 | [1,5] hydrogen shift |

* * *

Br/C=C\c1ccco1

| product | reaction energy (kcal/mol) | kind |
|---|---|---|
| O=CC=C=C/C=C\Br | 29.0 ± 0.6 |  |
| C=C=CC(=O)/C=C\Br | 30.8 ± 0.6 |  |

* * *

CC(=O)N/C=C/Br

| product | reaction energy (kcal/mol) | kind |
|---|---|---|
| C/C(O)=N\C=C\Br | 10.5 ± 0.5 | [1,3] hydrogen shift |
| C=C(O)N/C=C/Br | 24.9 ± 0.5 | [1,3] hydrogen shift |
| CC(=O)/N=C/CBr | 4.9 ± 0.5 | [1,3] hydrogen shift |
| CC(=O)/N=C\CBr | 6.3 ± 0.5 |  |
| C=C=O.N=CCBr | 36.3 ± 0.5 | loss of ketene |
| C.O=C=N/C=C/Br | 16.8 ± 0.5 | loss of methane |

* * *

NC(=O)/C=C\Br

| product | reaction energy (kcal/mol) | kind |
|---|---|---|
| N=C(O)/C=C\Br | 12.7 ± 0.4 | [1,3] hydrogen shift |
| NC(O)=C=CBr | 35.5 ± 0.5 | [1,3] hydrogen shift |
| Br.C#C.N=C=O | 48.1 ± 0.5 |  |
| N.O=C=C=CBr | 48.6 ± 0.4 | loss of ammonia |
| C=CBr.N=C=O | 15.6 ± 0.4 | loss of isocyanic acid |

* * *

CC(=O)O/C=C\Br

| product | reaction energy (kcal/mol) | kind |
|---|---|---|
| C=C=O.O=CCBr | 28.5 ± 0.5 | loss of ketene |
| C=C(O)O/C=C\Br | 26.4 ± 0.5 | [1,3] hydrogen shift |
| C[C]O.O=C=CBr | 85.0 ± 0.5 |  |

* * *

OC/C=C\Br

| product | reaction energy (kcal/mol) | kind |
|---|---|---|
| Br.C1=COC1 | 32.7 ± 0.4 | loss of hydrogen bromide |
| C=CC(O)Br | -4.7 ± 0.3 | [1,3] shift of a group |
| BrCC1CO1 | 8.3 ± 0.3 |  |
| C=C=CBr.O | 23.6 ± 0.3 | loss of water |
| C=CBr.C=O | 19.6 ± 0.3 | loss of formaldehyde |
| O=CCCBr | -13.3 ± 0.3 |  |
| O[C@H]1C[C@H]1Br | 7.2 ± 0.3 |  |
| O/C=C/CBr | -6.6 ± 0.3 | [1,3] hydrogen shift |
| C=C(Br)CO | -1.9 ± 0.3 |  |
| O=C/C=C\Br.[H][H] | 23.3 ± 0.3 | loss of hydrogen |

* * *

FC(F)/C=C/Br

| product | reaction energy (kcal/mol) | kind |
|---|---|---|
| F/C=C/C(F)Br | 6.6 ± 0.4 | [1,3] shift of a group |
| Br.C#CC(F)F | 35.9 ± 0.5 | loss of hydrogen bromide |
| F.FC=C=CBr | 35.7 ± 0.4 | loss of hydrogen fluoride |
| FC/C(F)=C\Br | 9.6 ± 0.4 |  |

* * *

C[Si](C)(C)/C=C\Br

| product | reaction energy (kcal/mol) | kind |
|---|---|---|
| Br.C#C[Si](C)(C)C | 23.5 ± 0.6 | loss of hydrogen bromide |
| C=C(Br)[Si](C)(C)C | -2.5 ± 0.5 |  |
| C=CBr.C=[Si](C)C | 55.1 ± 0.5 |  |